Loss of methanol: 12 computed examples (gas phase, electronic energies; products apart; closed-shell steps only; machine-learned potential)

reaction energy in kcal/mol
- COC(=S)/C(CN)=C(\C)F → C=C(F)C(=C=S)CN.CO: +35.4 ± 0.7
- CO[C@@H]1N[C@@]1(F)OC → CO.COC1(F)C=N1: +23.9 ± 0.6
- C=C(F)C(O)(OC)OC → C=C(F)C(=O)OC.CO: -0.3 ± 0.6
- COC1(C)CCCCC1 → C=C1CCCCC1.CO: +18.4 ± 0.4
- CCC(C)N(O)CC → C=NC(C)CC.CO: -7.6 ± 0.6
- CO[C@@H]1CC[C@H]2C[C@H]21 → C1=C2CC2CC1.CO: +55.5 ± 0.3
- N/C=C(\P)CO → CO.NC=C=P: +37.0 ± 0.4
- COC1NSC1=C=N → CO.N#CC1=CNS1: -9.6 ± 0.6
- C=NC(NN(C)[SiH3])OC → C=N/C=N\N(C)[SiH3].CO: +9.9 ± 0.6
- CCC(C)(OC)C(=N)CF → C=C(CC)C(=N)CF.CO: +18.3 ± 0.7
- CO[C@@H]1N[C@@]1(F)OC → CO.COC1N=C1F: +29.9 ± 0.6
- COCPC(C)(O[SiH3])SC → C=PC(C)(O[SiH3])SC.CO: +16.2 ± 0.7